Computed reactant, transition state and product (electronic energies, gas phase; ±3 kJ/mol)

C=C=C(CCO)C(C)P → CC1=C(CCO)C(C)P1

22
reactant, positions in Å
C -2.286 -0.549 0.930
C -1.073 -0.387 0.464
C 0.133 -0.224 -0.018
C 0.394 -0.179 -1.509
C -0.848 -0.245 -2.377
O -1.660 0.910 -2.263
C 1.350 -0.038 0.868
C 1.744 1.441 0.955
P 1.253 -0.720 2.593
H -2.697 -1.535 1.101
H -2.911 0.302 1.173
H 0.941 0.735 -1.748
H 1.051 -1.017 -1.762
H -1.422 -1.146 -2.141
H -0.555 -0.300 -3.424
H -2.048 0.898 -1.385
H 2.174 -0.581 0.395
H 0.963 2.009 1.462
H 1.881 1.870 -0.037
H 2.673 1.562 1.510
H 0.576 -1.920 2.282
H 0.067 -0.053 2.976

22
transition state, 203 kJ/mol above the reactant
C -2.193 -0.420 1.256
C -0.992 -0.364 0.423
C 0.205 -0.263 -0.104
C 0.484 -0.308 -1.594
C -0.759 -0.396 -2.455
O -1.551 0.779 -2.387
C 1.423 -0.067 0.787
C 1.578 1.413 1.150
P 1.130 -1.150 2.263
H -2.334 -1.426 1.651
H -3.088 -0.161 0.683
H 1.055 0.582 -1.875
H 1.126 -1.170 -1.795
H -1.345 -1.274 -2.163
H -0.482 -0.508 -3.501
H -1.748 0.928 -1.458
H 2.332 -0.394 0.272
H 0.721 1.751 1.733
H 1.636 2.024 0.248
H 2.480 1.577 1.737
H -2.134 0.268 2.101
H 2.158 -0.588 3.073

22
product, -85 kJ/mol relative to the reactant
C -1.871 -1.162 1.026
C -0.449 -0.718 0.934
C 0.371 -0.286 -0.050
C 0.216 -0.062 -1.525
C -1.213 0.004 -2.027
O -1.937 1.080 -1.456
C 1.678 -0.060 0.681
C 2.144 1.384 0.763
P 0.863 -0.787 2.215
H -1.912 -2.221 1.283
H -2.430 -1.016 0.105
H 0.722 0.873 -1.784
H 0.748 -0.858 -2.058
H -1.720 -0.949 -1.847
H -1.221 0.179 -3.101
H -1.773 1.073 -0.510
H 2.484 -0.703 0.319
H 1.330 2.029 1.092
H 2.491 1.739 -0.208
H 2.969 1.489 1.468
H -2.384 -0.624 1.824
H 0.597 0.429 2.897

Changing bonds at start, saddle and product (Å; atoms numbered as listed): P9-H21 1.41, 3.56, 3.27; C1-H21 3.45, 1.09, 1.09; C2-P9 3.17, 2.92, 1.83


Nc1ccc(CCCl)cc1 → C=Cc1ccc(N)cc1.Cl (loss of hydrogen chloride)

20
reactant, positions in Å
C -0.424 -1.998 -0.762
C 0.633 -2.977 -0.291
Cl 0.358 -3.536 1.392
C -0.245 -0.562 -0.329
C 0.420 -0.189 0.837
C 0.547 1.148 1.196
C 0.009 2.157 0.400
N 0.193 3.503 0.726
C -0.656 1.792 -0.772
C -0.776 0.455 -1.123
H -1.404 -2.368 -0.455
H -0.414 -2.026 -1.855
H 1.628 -2.538 -0.314
H 0.622 -3.877 -0.895
H 0.840 -0.942 1.487
H 1.075 1.409 2.105
H -0.511 4.117 0.352
H 0.334 3.671 1.709
H -1.068 2.559 -1.414
H -1.291 0.199 -2.040

20
transition state, 236 kJ/mol above the reactant
C -0.207 -1.922 -0.850
C 0.708 -2.900 -0.449
Cl -0.457 -3.781 1.563
C -0.114 -0.506 -0.441
C 0.522 -0.120 0.741
C 0.588 1.215 1.106
C 0.009 2.203 0.305
N 0.123 3.548 0.645
C -0.638 1.818 -0.870
C -0.702 0.481 -1.231
H -0.698 -2.569 0.100
H -0.835 -2.158 -1.699
H 1.520 -2.680 0.225
H 0.668 -3.892 -0.870
H 0.938 -0.868 1.404
H 1.081 1.496 2.027
H -0.595 4.141 0.264
H 0.265 3.722 1.626
H -1.095 2.570 -1.502
H -1.215 0.201 -2.142

20
product, 43 kJ/mol relative to the reactant
C 0.112 -1.876 -1.138
C 0.884 -2.885 -0.715
Cl -1.359 -2.918 2.096
C 0.073 -0.513 -0.605
C 0.728 -0.135 0.572
C 0.666 1.165 1.041
C -0.061 2.139 0.348
N -0.075 3.459 0.791
C -0.723 1.772 -0.824
C -0.658 0.465 -1.283
H -0.795 -2.833 0.945
H -0.566 -2.065 -1.965
H 1.602 -2.766 0.085
H 0.823 -3.858 -1.182
H 1.283 -0.867 1.142
H 1.178 1.432 1.956
H -0.862 3.999 0.477
H 0.084 3.572 1.778
H -1.288 2.512 -1.374
H -1.182 0.197 -2.192

Bond lengths, start to saddle to product (Å; atoms in order): C1-H11 1.09, 1.25, 2.47; C2-Cl3 1.79, 2.49, 3.60; Cl3-H11 2.81, 1.92, 1.29